Isomers, calculated energies in kcal/mol (electronic energies, gas phase; best shapes found; from a machine-learned potential)

CC(=O)O[C@H]1CC[C@H](C2CC2)C1=O < C=C(OC(C)=O)C(=O)C(C)C1CC1 < C[C@@]1(O)OC2=C(O1)[C@@H](C1CC1)CC2
0.0, 15.5 ± 0.5, 24.6 ± 0.5

CC1(C)CC=C(N)C1 < C=CC(=N)CC(C)C < C=C=C(N)CC(C)C
0.0, 14.7 ± 0.6, 32.4 ± 0.6

CCNNC(=S)C(=O)F < CCN(N)C(=S)C(=O)F < CC/N=[NH+]/C(S)=C(/[O-])F < CC[N+](=N)/C(S)=C(/[O-])F < CCN1NC1(S)C(=O)F < CCN1N[C@]12S[C@]2(O)F
0.0, 0.9 ± 0.6, 17.5 ± 0.7, 20.6 ± 0.7, 23.2 ± 0.6, 49.5 ± 0.6

N#CC1CCCC1=O < N#CC1=C(O)CCC1 < N#CC1CCC=C1O < N#C/C=C\CCC=O < CCCC(=C=O)C#N < N#CCCCC=C=O < C=CC(C#N)C(=C)O < N=C1[C@H]2CC(=O)[C@@H]1C2 < C=CCC(=O)C=C=N < N#C[C@H]1[C@H]2CC[C@@]12O < N=C=CCCC=C=O
0.0, 2.5 ± 0.6, 9.8 ± 0.6, 18.6 ± 0.6, 19.1 ± 0.6, 19.3 ± 0.6, 28.0 ± 0.6, 28.7 ± 0.6, 37.4 ± 0.6, 39.6 ± 0.6, 46.2 ± 0.6

C=N/C=C1/CCC(C)(CS)N1 < C/N=C\C1=NC(C)(CS)CC1 < C=N[C@H]1[C@@H]2CC[C@@](C)(CS)N21 < C=NC=C=NC(C)(CC)CS
0.0, 1.6 ± 0.8, 17.4 ± 0.8, 29.2 ± 0.8

O=C1CCCC1 < OC1=CCCC1 < CCCC=C=O < C=CCCC=O < C1C[C@H]2O[C@H]2C1 < O[C@]12CC[C@H]1C2
0.0, 11.5 ± 0.2, 21.7 ± 0.2, 23.2 ± 0.2, 24.1 ± 0.2, 44.2 ± 0.2